Substituent effects on [R]C=C=C with cyanide (addition), calculated (gas phase, electronic energies; relative to the pair in contact; lowest routes found; ±2 kJ/mol)

R = difluoromethyl: C=C=CC(F)F.[C-]#N → [CH2-]/C(C#N)=C/C(F)F

barrier, reaction energy (kJ/mol)
R = difluoromethyl, 57, -101
R = cyano, 42, -146
R = trifluoromethoxy, 67, -79
R = ethynyl, 56, -121
R = acetoxy, 75, -63
R = methylsulfonyl, 36, -135
R = cyanomethyl, 75, -57